Calculated relative energies of isomers, kJ/mol (gas phase, no zero-point energy; best shapes found; machine-learned potential)

C=C/C(CC(=O)S)=N\C  0
C/C=C1/C=C(S)OCN1  2 ± 3
C=N/C(=C\C)CC(=O)S  6 ± 3
CC1CN=C1CC(=O)S  10 ± 3
C=N/C(=C\C)CC(O)=S  17 ± 3
C=NC(/C=C(/O)S)=C\C  73 ± 3

CSC(=S)OBC(=N)O  0
CSC1OBC(=O)NS1  7 ± 3
O/C=N/SC1OBCS1  8 ± 3
CSC1OBC(O)=NS1  16 ± 3
COB/C(O)=N\SC=S  65 ± 3
CSC(OBO)[S+]1[C-]=N1  69 ± 3
CSC1=[SH]#[N+]C(O)=[BH-]O1  228 ± 3

CCN1C(=O)C=C(F)C1Br  0
CCn1c(O)cc(F)c1Br  71 ± 3
C/C=[N+]1/C([O-])=C[C@@H](F)[C@@H]1Br  114 ± 3
CC/N=C(\Br)C(F)C=C=O  120 ± 3
C/C=[N+]1\C([O-])=C[C@@H](F)[C@H]1Br  132 ± 3
CCN1C(=O)C1/C(F)=C\Br  219 ± 3

C[C@@]1(SS)C[C@@H](F)[C]N1C=O  0
CC(C)(SS)N(C#CF)C=O  79 ± 3
CC(C)(S[S-])[N+](=C=CF)C=O  125 ± 9
CC(C)([S-])[N+](=C=C(F)S)C=O  146 ± 3